Lowest calculated barriers found (gas phase, no zero-point energy; relative to separate molecules; ±3 kJ/mol)

reaction, barrier, reaction energy (kJ/mol)
C=COC.O=Cc1ccc[nH]1 -> CO[C@@H]1C[C@H]2C=C[C@]1(C=O)N2 | 150 | 30
C=COC.O=Cc1ccc[nH]1 -> CO[C@@H](C)[C@@H]1C=NC(C=O)=C1 | 185 | 3
C=COC.O=Cc1ccc[nH]1 -> COCCC1C=CN=C1C=O | 249 | 4
C=COC.O=Cc1ccc[nH]1 -> CO/C=C\[C@@H]1C=C[C@@H](C=O)N1 | 265 | 57
C=COC.O=Cc1ccc[nH]1 -> C=C(OC)C1(C=O)C=CCN1 | 294 | 36
Clc1ccc[nH]1.c1cc[nH]c1 -> ClC1=NC=C[C@@H]1[C@@H]1CC=CN1 | 180 | 52
Clc1ccc[nH]1.c1cc[nH]c1 -> Clc1cccn1C1CC=CN1 | 184 | 10
Clc1ccc[nH]1.c1cc[nH]c1 -> Cl[C@@H]1C=C[C@@H]([C@@H]2C=CC=N2)N1 | 193 | 38
Clc1ccc[nH]1.c1cc[nH]c1 -> ClC1=CC[C@@H]([C@@H]2C=CN=C2)N1 | 219 | 60
Clc1ccc[nH]1.c1cc[nH]c1 -> Cl[C@@]1([C@@H]2C=CC=N2)CC=CN1 | 228 | 28
Clc1ccc[nH]1.c1cc[nH]c1 -> Clc1ccc(C2C=CCN2)[nH]1 | 252 | 5